Calculated reaction path (gas phase, no zero-point energy; from a machine-learned potential, ±2 kJ/mol)

OB(O)c1cc[nH]n1 → OB(O)c1ccn[nH]1 ([1,5] hydrogen shift)

Start (Å)
C -1.007 0.549 -0.473
C -0.430 1.650 -1.059
N 0.898 1.545 -0.831
N 1.224 0.450 -0.137
C 0.065 -0.180 0.096
B 0.110 -1.526 0.895
O -1.009 -2.202 1.274
O 1.303 -2.068 1.241
H -2.055 0.305 -0.469
H -0.846 2.475 -1.610
H 1.621 2.181 -1.113
H -1.818 -1.760 1.019
H 2.023 -1.513 0.930

Saddle point (Å), 215 kJ/mol above the start
C -0.982 0.484 -0.651
C -0.422 1.525 -1.376
N 0.919 1.511 -1.284
N 1.243 0.421 -0.380
C 0.074 -0.144 0.008
B 0.129 -1.343 1.024
O -0.985 -1.927 1.538
O 1.323 -1.833 1.429
H -2.027 0.222 -0.615
H -0.906 2.272 -1.982
H 1.464 1.624 -0.179
H -1.800 -1.530 1.235
H 2.052 -1.378 1.001

Product (Å), +9 kJ/mol from the start
C -1.001 0.344 -0.816
C -0.480 1.369 -1.626
N 0.783 1.643 -1.313
N 1.071 0.784 -0.327
C 0.034 -0.024 0.032
B 0.115 -1.116 1.144
O -0.986 -1.512 1.831
O 1.282 -1.728 1.489
H -1.983 -0.092 -0.862
H -0.962 1.917 -2.416
H 1.965 0.864 0.122
H -1.762 -0.997 1.615
H 2.005 -1.548 0.890

Changing bonds at start, saddle and product (Å; atoms numbered as listed): N3–H11 1.00, 1.24, 2.02; N4–H11 2.03, 1.24, 1.00


CN1CC[SiH2]1 → C=C.CN=[SiH2] (retro-[2+2] cycloaddition)

Start (Å)
C 0.458 0.705 1.707
N 0.320 0.186 0.375
C -0.586 -0.936 0.098
C -0.535 -0.897 -1.457
Si 0.379 0.729 -1.246
H 1.150 1.546 1.708
H 0.856 -0.055 2.384
H -0.497 1.052 2.117
H -0.228 -1.876 0.529
H -1.597 -0.751 0.478
H -1.510 -0.879 -1.934
H 0.052 -1.711 -1.874
H -0.391 1.954 -1.585
H 1.727 0.918 -1.827

Saddle point (Å), 251 kJ/mol above the start
C 0.394 0.918 1.765
N 1.033 0.506 0.542
C -0.471 -1.138 -0.132
C -0.727 -1.114 -1.503
Si 0.466 0.617 -0.991
H 1.110 1.459 2.387
H 0.068 0.053 2.360
H -0.482 1.569 1.632
H 0.276 -1.789 0.291
H -1.186 -0.729 0.570
H -1.645 -0.683 -1.874
H -0.152 -1.741 -2.167
H -0.566 1.617 -1.368
H 1.481 0.442 -2.039

Product (Å), +189 kJ/mol from the start
C 0.800 1.378 2.033
N 1.307 0.917 0.766
C -0.970 -1.631 -0.475
C -1.158 -1.637 -1.795
Si 0.747 0.972 -0.715
H 1.536 2.029 2.507
H 0.656 0.527 2.703
H -0.146 1.925 1.976
H -0.120 -2.118 -0.022
H -1.665 -1.139 0.192
H -2.008 -1.143 -2.245
H -0.466 -2.133 -2.459
H -0.474 1.649 -1.208
H 1.561 0.391 -1.784

Changing bonds at start, saddle and product (Å; atoms numbered as listed): N2–C3 1.47, 2.33, 3.64; C4–Si5 1.88, 2.16, 3.41


C=C1CSC12NOC2=O → C=C1CSC1=N.O=C=O (retro-[2+2] cycloaddition)

Start (Å)
C -0.752 -1.218 -1.250
C -0.404 -0.079 -0.667
C -0.752 1.356 -0.976
S -0.327 1.824 0.756
C 0.288 0.111 0.654
N 0.084 -0.873 1.735
O 1.569 -1.000 1.886
C 1.779 -0.147 0.836
O 2.805 0.174 0.343
H -0.479 -2.166 -0.805
H -1.331 -1.225 -2.161
H -1.789 1.542 -1.242
H -0.079 1.840 -1.678
H -0.200 -0.386 2.585

Saddle point (Å), 134 kJ/mol above the start
C -0.659 -1.209 -1.350
C -0.445 -0.108 -0.643
C -0.698 1.354 -0.940
S -0.388 1.818 0.815
C 0.052 0.045 0.760
N -0.137 -0.891 1.730
O 1.862 -0.797 2.066
C 1.727 -0.200 0.955
O 2.487 0.160 0.117
H -0.440 -2.181 -0.931
H -1.057 -1.158 -2.353
H -1.711 1.583 -1.259
H 0.031 1.808 -1.606
H -0.209 -0.470 2.657

Product (Å), -269 kJ/mol from the start
C -0.814 -1.340 -1.424
C -0.720 -0.288 -0.617
C -0.780 1.202 -0.875
S -0.610 1.544 0.926
C -0.522 -0.249 0.849
N -0.330 -1.181 1.678
O 2.616 0.397 2.185
C 2.580 0.438 1.027
O 2.556 0.477 -0.132
H -0.738 -2.339 -1.018
H -0.960 -1.222 -2.488
H -1.721 1.564 -1.279
H 0.061 1.592 -1.442
H -0.206 -0.843 2.628

Changing bonds at start, saddle and product (Å; atoms numbered as listed): C5–C8 1.52, 1.70, 3.18; N6–O7 1.50, 2.03, 3.38